[4+2] cycloaddition: 6 computed examples (gas phase, no zero-point energy; relative to separate molecules; machine-learned potential, ±3 kJ/mol)

(barrier, reaction energy; kJ/mol)
- C=NC(=O)O.FC1=CC2CN12 → OC1=NC[C@@H]2[C@H]3CN3[C@]2(F)O1: 49, -190
- C#CC(S)C=C.C=c1ooc(=S)c1=C → C#C[C@@H](S)[C@H]1CCc2ooc(=S)c2C1: 63, -250
- C#CC(S)C=C.C=c1ooc(=S)c1=C → C#C[C@@H](S)[C@H]1CCc2c(ooc2=S)C1: 67, -248
- C#CC#C.C=CC(C)=S → C#CC1=CCC=C(C)S1: 70, -227
- CC(=O)C(=O)F.O=CC=C=C=S → C[C@@]1(C(=O)F)OSC#C[C@H]1C=O: 143, 86
- C=CCC1CP1.O=C=C=CCl → Cl[C@@H]1C#CO[C@@H](C[C@@H]2CP2)C1: 178, 98